Computed reactions, easiest found (gas phase, no zero-point energy; relative to separate molecules; products apart, ions in contact; closed-shell steps only)

From C/C(CN)=C(\C)NO
- CC(=N)/C(C)=C/N.O: ΔE = -157 ± 2 kJ/mol   barrier 174 ± 9 kJ/mol  (loss of water)

* * *

From [SiH3]C1C=CN1
- N=C/C=C/[SiH3]: ΔE = -92 ± 2 kJ/mol   barrier 122 ± 2 kJ/mol  (ring opening)
- [SiH3]C1C=[NH+][CH-]1: ΔE = 110 ± 1 kJ/mol   barrier 129 ± 1 kJ/mol  ([1,2] shift of a group)
- [SiH3]C1=[NH+][CH-]C1: ΔE = 108 ± 1 kJ/mol   barrier 197 ± 1 kJ/mol  ([1,2] hydrogen shift)
- [SiH2-]C1C=C[NH2+]1: ΔE = 186 ± 1 kJ/mol   barrier 224 ± 2 kJ/mol  ([1,3] hydrogen shift)
- [SiH2-]C1CC=[NH+]1: ΔE = 166 ± 1 kJ/mol   barrier 229 ± 1 kJ/mol  ([1,3] hydrogen shift)
- [SiH3]N1C=CC1: ΔE = -54 ± 1 kJ/mol   barrier 248 ± 1 kJ/mol
- C1N[C@H]2[SiH2][C@@H]12: ΔE = 45 ± 1 kJ/mol   barrier 257 ± 1 kJ/mol

* * *

From CC=C=C(N)C(CO)SC
- C/C=C\C(N)=C\SC.C=O: ΔE = 11 ± 3 kJ/mol   barrier 117 ± 3 kJ/mol  (loss of formaldehyde)

* * *

From O=[N+]([O-])C1C=C[S+]=C1/C=C/CCl
- ClC/C=C/c1cccs1.O=[N+]=O: ΔE = 37 ± 4 kJ/mol   barrier 41 ± 4 kJ/mol  (dissociation)

* * *

From C=C1O[C@H](C)[C@H]1S
- C[C@H]1O[C@]2(C)S[C@H]12: ΔE = 7 ± 2 kJ/mol   barrier 168 ± 2 kJ/mol
- C=C=CS.CC=O: ΔE = 102 ± 2 kJ/mol   barrier 271 ± 2 kJ/mol  (retro-[2+2] cycloaddition)
- C=C(C=S)OCC: ΔE = -1 ± 2 kJ/mol   barrier 306 ± 2 kJ/mol

* * *

From C=C[C@]1(C)C[C@@H]1N
- C/C=C(\C)CC=N: ΔE = -56 ± 2 kJ/mol   barrier 192 ± 2 kJ/mol
- C=CC(C)(C)C=N: ΔE = -49 ± 2 kJ/mol   barrier 357 ± 2 kJ/mol

* * *

From CCC(CC)N(C)C=N
- C/C=C/CC.C/N=C/N: ΔE = 79 ± 3 kJ/mol   barrier 231 ± 3 kJ/mol
- C#N.CCC(CC)NC: ΔE = 78 ± 3 kJ/mol   barrier 277 ± 3 kJ/mol  (loss of hydrogen cyanide)
- CCCC(C)N(C)C=N: ΔE = 8 ± 3 kJ/mol   barrier 447 ± 3 kJ/mol

* * *

From C=C1CCCN(C=O)C1
- C=CN(C=O)CC(=C)C: ΔE = 64 ± 3 kJ/mol   barrier 270 ± 3 kJ/mol
- C=C1CCC/N=C/OC1: ΔE = 155 ± 3 kJ/mol   barrier 292 ± 3 kJ/mol  ([3,3] sigmatropic shift)
- C=C(C)CC/C=N\C=O: ΔE = 92 ± 3 kJ/mol   barrier 325 ± 3 kJ/mol
- OC1CC2=CCCN1C2: ΔE = 177 ± 3 kJ/mol   barrier 343 ± 3 kJ/mol
- C=CCC(=C)C/N=C/O: ΔE = 120 ± 3 kJ/mol   barrier 352 ± 3 kJ/mol

* * *

From C=NC(Cl)/C(C)=C/C=O
- C=NC(Cl)C(=C)/C=C\O: ΔE = 40 ± 3 kJ/mol   barrier 148 ± 3 kJ/mol  ([1,5] hydrogen shift)
- C=C1[C@@H](C=O)CN[C@H]1Cl: ΔE = -57 ± 3 kJ/mol   barrier 247 ± 3 kJ/mol
- C[C@H]1C(Cl)=NC[C@H]1C=O: ΔE = -82 ± 3 kJ/mol   barrier 285 ± 3 kJ/mol

* * *

From CC#CC.ONC/N=C/F
- C=C=C(C)C(F)NCNO: ΔE = -70 ± 3 kJ/mol   barrier 142 ± 3 kJ/mol  (addition)
- C/C=C(\C)C(F)/N=C/NO: ΔE = -168 ± 3 kJ/mol   barrier 147 ± 3 kJ/mol  (addition)

* * *

From CC[SiH2]CC(C)(Br)CCN
- CC[SiH2]C/C(C)=C\C[NH3+].[Br-]: ΔE = 29 ± 3 kJ/mol   barrier 169 ± 3 kJ/mol  (loss of bromide)
- Br.CC[SiH2]/C=C(\C)CCN: ΔE = 85 ± 3 kJ/mol   barrier 173 ± 3 kJ/mol  (loss of hydrogen bromide)
- Br.CC[SiH2]/C=C(/C)CCN: ΔE = 88 ± 3 kJ/mol   barrier 176 ± 3 kJ/mol  (loss of hydrogen bromide)

* * *

From C=C(N)BOC.OC1NO1
- C=C(N)B(N)OC.O=CO: ΔE = -410 ± 3 kJ/mol   barrier 116 ± 3 kJ/mol